Calculated reactions (gas phase, no zero-point energy; products apart; from a machine-learned potential)

C[N:1](C#[C:2]Br)[NH:3]C=[O:4]>>C[N:1]=C=[C:2](Br)[O:4]C=[NH:3]
broken N1–N3; formed C2–O4
ΔE -19.1 ± 0.6 kcal/mol   Ea = 39.8 ± 0.6 kcal/mol

CN(C#CBr)[NH:1]C=[O:2]>>CN(C#CBr)/[N:1]=C/[OH:2]
broken N1–H3; formed O2–H3
ΔE 6.2 ± 0.6 kcal/mol   Ea = 47.4 ± 0.6 kcal/mol

C[N:1](C#[C:2]Br)[NH:3][CH:4]=O>>C[N:1]=C=[CH:2]Br.O=[C:4]=[NH:3]
broken N1–N3, C4–H5; formed C2–H5
ΔE -36.3 ± 0.6 kcal/mol   Ea = 50.0 ± 0.6 kcal/mol

CN(C#[C:1]Br)[NH:2]C=O>>C[N+](=C=[CH:1]Br)/[N:2]=C\[O-]
broken N2–H3; formed C1–H3
ΔE 8.4 ± 0.6 kcal/mol   Ea = 51.5 ± 0.6 kcal/mol

BrC#C[N:2]([CH3:1])[NH:3]C=[O:4]>>BrC#C[N:2]=[CH2:1].C(=[NH:3])[OH:4]
broken C1–H5, N2–N3; formed O4–H5
ΔE 1.4 ± 0.6 kcal/mol   Ea = 54.9 ± 0.6 kcal/mol

---

C#C[C@]1(CC)[O:1][C@H:2]1[OH:3]>>C#CC(CC)([OH:1])[CH:2]=[O:3]
broken O1–C2, O3–H4; formed O1–H4
ΔE -15.5 ± 0.3 kcal/mol   Ea = 41.8 ± 0.3 kcal/mol

C#C[C@:1]1(CC)[O:2][C@H:3]1O>>C#C[CH:1](CC)[C:3](O)=[O:2]
broken C1–O2, C3–H4; formed C1–H4
ΔE -38.0 ± 0.3 kcal/mol   Ea = 55.7 ± 2.0 kcal/mol

CC[C@:2]1(C#[CH:1])[C@H](O)[O:3]1>>CC[C:2]1=C=[CH:1][O:3]C1O
broken C2–O3; formed C1–O3
ΔE 17.6 ± 0.3 kcal/mol   Ea = 61.7 ± 0.4 kcal/mol

CC[C@@:2]1(C#[CH:1])[O:3][C@H:4]1O>>CC[C:2](=C=[CH2:1])[C:4](O)=[O:3]
broken C2–O3, C4–H5; formed C1–H5
ΔE -43.5 ± 0.3 kcal/mol   Ea = 73.2 ± 0.3 kcal/mol